Calculated relative energies of isomers, kcal/mol (gas phase, electronic energies; best shapes found; ±0.6 kcal/mol)

| isomer | energy |
|---|---|
| CC1=C[C@H](O)[C@@H](F)C1=N | 0.0 |
| C/C(C#N)=C\C(F)CO | 5.1 |
| C[C@@H](C#N)[C@H]1[C@H](O)[C@H]1F | 18.1 |
| CC(=C=N)CC(F)C=O | 23.4 |
| CC(=C=N)[C@H]1[C@H](O)[C@H]1F | 43.5 |
| C[C@]1([C@H]2[C@H](O)[C@H]2F)C=N1 | 58.5 |

---

| isomer | energy |
|---|---|
| CC/C(=C/F)C(=O)NC | 0.0 |
| CNC(=O)C1(CF)CC1 | 4.2 |
| CCC(=C/F)/C(O)=N\C | 15.1 |
| CCC1=C(NC)OC1F | 33.7 |

---

| isomer | energy |
|---|---|
| C/N=C(/C)[C]SN | 0.0 |
| CC1=C(SN)N1C | 18.4 |
| CN1[C-]2S[NH2+]C21C | 48.4 |

---

| isomer | energy |
|---|---|
| CC1=C(Cl)C(=O)CCC1 | 0.0 |
| C=CC(C)(C)C(Cl)=C=O | 37.5 |
| C[C@]12CC[C@H]1[C@]2(Cl)C=O | 39.2 |
| CC1(C(Cl)=C=O)CCC1 | 39.8 |
| C[C@@]12C[C@@H](C1)C(O)=C2Cl | 42.0 |

---

| isomer | energy |
|---|---|
| Cc1cc(CCl)ns1 | 0.0 |
| CC1=C/C(=C\Cl)NS1 | 27.8 |
| CC1=CC(Cl)=CNS1 | 28.1 |
| Cl/C=C1/NS[C@H]2C[C@@H]12 | 43.0 |
| CC1=S=N/C(=C/Cl)C1 | 44.2 |
| CC(=S)/C=C1\NC1Cl | 54.1 |
| CC(=S)[C@H]1C(=N)[C@@H]1Cl | 54.3 |

---

| isomer | energy |
|---|---|
| O=CNC1=CCC1 | 0.0 |
| C1=N[C@H]2CC[C@H]2O1 | 0.4 |
| O=CN=C1CCC1 | 4.0 |
| O/C=N\C1=CCC1 | 12.6 |